Computed reactant, transition state and product (electronic energies, gas phase; ±0.8 kcal/mol)

NCC=C=CCc1ccco1 → NC[C@@H]1C2=CC[C@]23C=C[C@H]1O3

Start (Å)
C 1.17 0.34 -1.27
C -0.02 -0.16 -1.44
C -1.22 -0.67 -1.55
C -2.01 -1.22 -0.38
C 1.44 1.79 -0.97
N 2.35 2.34 -1.97
C -1.29 -1.16 0.91
C -1.37 -0.34 1.99
C -0.35 -0.76 2.90
C 0.27 -1.81 2.30
O -0.29 -2.06 1.09
H 2.04 -0.30 -1.37
H -1.69 -0.72 -2.53
H -2.30 -2.25 -0.60
H -2.94 -0.66 -0.28
H 0.49 2.32 -0.89
H 1.94 1.86 -0.00
H 2.59 3.29 -1.75
H 1.90 2.36 -2.88
H -2.08 0.47 2.11
H -0.12 -0.35 3.86
H 1.08 -2.45 2.59

Saddle point (Å), 46.9 kcal/mol above the start
C 1.04 -0.07 -0.41
C -0.23 -0.26 -0.92
C -1.20 -0.61 -1.77
C -2.20 -1.27 -0.85
C 1.52 1.30 -0.02
N 2.06 1.99 -1.19
C -1.29 -1.00 0.34
C -1.37 -0.05 1.40
C -0.18 -0.16 2.07
C 0.53 -1.20 1.42
O -0.37 -1.96 0.71
H 1.81 -0.76 -0.75
H -1.23 -0.51 -2.85
H -2.34 -2.34 -1.03
H -3.18 -0.79 -0.76
H 0.70 1.83 0.47
H 2.33 1.20 0.71
H 2.34 2.93 -0.94
H 1.33 2.09 -1.88
H -2.12 0.73 1.49
H 0.21 0.49 2.83
H 1.40 -1.73 1.77

Product (Å), 25.4 kcal/mol from the start
C 1.02 -0.20 -0.12
C -0.33 -0.26 -0.77
C -1.16 -0.47 -1.80
C -2.21 -1.20 -0.96
C 1.64 1.17 0.07
N 2.01 1.71 -1.23
C -1.27 -0.91 0.23
C -1.46 -0.00 1.41
C -0.28 -0.02 2.03
C 0.60 -0.96 1.22
O -0.38 -1.91 0.75
H 1.72 -0.84 -0.66
H -1.07 -0.32 -2.87
H -2.30 -2.26 -1.18
H -3.21 -0.76 -0.88
H 0.95 1.80 0.63
H 2.55 1.07 0.67
H 2.44 2.62 -1.12
H 1.18 1.86 -1.79
H -2.33 0.61 1.62
H 0.05 0.57 2.88
H 1.41 -1.46 1.73

Changing bonds at start, saddle and product (Å; atoms numbered as listed): C1–C10 4.27, 2.21, 1.60; C2–C7 2.85, 1.80, 1.51